Easiest reactions found, calculated (gas phase, electronic energies; reactants and products apart; closed-shell steps only; ±0.6 kcal/mol)

**CN1CCC(N)(O)C1**
→ CN1CCC(=O)C1.N: barrier 40.6 kcal/mol, ΔE 7.0 kcal/mol  (loss of ammonia)
→ CN1CCC(=N)C1.O: barrier 53.8 kcal/mol, ΔE 12.0 kcal/mol  (loss of water)
→ CN1CC=C(N)C1.O: barrier 61.5 kcal/mol, ΔE 16.1 kcal/mol  (loss of water)
→ CN(C)CCC(N)=O: barrier 72.6 kcal/mol, ΔE -10.1 kcal/mol
→ CN(C)CCC(=N)O: barrier 91.1 kcal/mol, ΔE 4.5 kcal/mol

**C/C(C=N)=C\F.ClC1OCSS1**
→ C[C@@H](C=N)[C@@H](F)[C@@H]1O[C@@H](Cl)SS1: barrier 85.4 kcal/mol, ΔE -20.4 kcal/mol  (addition)

**CC/C=N\C(C)(N)N**
→ CC/C=N\C(C)=N.N: barrier 53.6 kcal/mol, ΔE 6.7 kcal/mol  (loss of ammonia)
→ C.CC/C=N\C(=N)N: barrier 80.8 kcal/mol, ΔE 3.2 kcal/mol  (loss of methane)

**C=C(S)C(C#CBr)=C(C)C**
→ C=C(C)/C(C#CBr)=C(\C)S: barrier 35.9 kcal/mol, ΔE -2.0 kcal/mol  ([1,5] hydrogen shift)